Computed reactions and their energies (gas phase, no zero-point energy; products apart; ±3 kJ/mol)

**OCCC1(SC=S)CCC1**
1. OCC=C1CCC1.S=CS; ΔE = +109 kJ/mol
2. S=COCCC1(S)CCC1; ΔE = +4 kJ/mol
3. C=CC1(SC=S)CCC1.O; ΔE = +50 kJ/mol
4. C=O.CC1(SC=S)CCC1; ΔE = +79 kJ/mol


**C=C=C(C=N)N(C)NCC**
1. C=C/C(C=N)=N\C.CC=N; ΔE = -98 kJ/mol
2. C=C=C(C=N)N=C.CCN; ΔE = -20 kJ/mol